Isomers, calculated energies in kcal/mol (gas phase, electronic energies; best shapes found; ±0.6 kcal/mol)

isomer,energy
CN/C(=N\C=O)NCl,0.0
C/N=C(/NCl)NC=O,7.6
CN/C(=N/Cl)N1CO1,64.4
C/N=C(/NCl)N1CO1,75.2

isomer,energy
C/N=C(\Br)CCC=S,0.0
C[N+]1=C(Br)CCC1[S-],10.5
C=C(Br)N(C)C1CS1,14.1
C=C(S)N(C)C(=C)Br,15.1
C=C(Br)N(C)/C=C\S,16.2
C=C(Br)N(C)CC=S,16.9